Isomers by computed energy, eV (electronic energies, gas phase; best shapes found; machine-learned potential, ±0.02 eV)

C#CC(O)(CCl)N=C < C#C/C(CCl)=[N+](\C)[O-] < C=C=C(CCl)ON=C < CN1OC=C=C1CCl < C#CC1(CCl)ON1C
0.00, 1.17, 1.31, 1.50, 1.74

CC[C@@H](Cl)CC[C@H](C)S < CCC[C@H](Cl)C[C@H](C)S < CCCC(Cl)CCCS
0.00, 0.06, 0.07

C#COC(=C=O)C1CC=CS1 < O=C=COC#CC1CC=CS1 < C#COC(=C=O)/C=C/CC=S
0.00, 0.10, 0.73

OC(=S)NC(=S)Cl < N=C(Cl)SC(=O)S < N=C(Cl)SC(O)=S
0.00, 0.32, 0.51